Calculated relative energies of isomers, kcal/mol (gas phase, no zero-point energy; best shapes found; from a machine-learned potential, ±0.6 kcal/mol)

O=C=CC/C(Br)=C\O < O=C=C(Br)C/C=C\O < O=C1[C@H]2C[C@]1(Br)[C@@H]2O
0.0, 3.4, 17.3